Calculated relative energies of isomers, kcal/mol (electronic energies, gas phase; best shapes found; from a machine-learned potential, ±0.4 kcal/mol)

BC(/[NH+]=C(/C)O)=C(\C)[O-] < BC1=C(C)OC(C)(O)N1 < B/C(N)=C(\C)OC(C)=O
0.0, 2.0, 5.1

C[C@H]1OC[C@]2(C3CC3)O[C@H]12 < C[C@H]1OCC(=C2CC2)[C@@H]1O < C=COC/C(=C\O)C1CC1
0.0, 2.8, 9.4

NCNC(=O)S < CNC(=S)ON < NCC(=S)ON < NOC1(S)CN1
0.0, 42.5, 51.4, 77.4

CC[C@]1(C)[C@H](C)N[Si]1(C)C < C=C(CC)C(C)N[SiH](C)C < CC[C@]1(C)[C@@H](C)N1[SiH](C)C
0.0, 7.2, 14.6